Calculated reaction energies (gas phase, electronic energies; relative to the pair in contact; products in contact; closed-shell steps only; ±4 kJ/mol)

# C=[N+]([O-])[O-].O=C(F)Cc1ccccc1
→ C=C([O-])F.C=[N+]([O-])Oc1ccccc1: reaction energy 132 kJ/mol
→ O=[N+]([O-])CCC([O-])(F)c1ccccc1: reaction energy -32 kJ/mol